Computed reactions, easiest found (gas phase, no zero-point energy; reactants and products apart; closed-shell steps only; machine-learned potential)

From C=C1C(=O)C1P.C=C1SC12CO2

| product | reaction energy (kcal/mol) | barrier (kcal/mol) | kind |
|---|---|---|---|
| P[C@@H]1C2=C1OC[C@@]1(C2)S[C@@]12CO2 | -20.3 ± 0.9 | 31.2 ± 0.9 | [4+2] cycloaddition |

From CCC1=C(C)CCCC1

| product | reaction energy (kcal/mol) | barrier (kcal/mol) | kind |
|---|---|---|---|
| C=C.C=C(C)C(=C)CC | +44.5 ± 0.4 | 69.2 ± 0.4 | retro-[4+2] cycloaddition |
| C.C=C1CCCCC1=C | +20.6 ± 0.4 | 80.5 ± 2.0 | loss of methane |

From BC(=C=O)CCC

| product | reaction energy (kcal/mol) | barrier (kcal/mol) | kind |
|---|---|---|---|
| O=C=C1BCCC1.[H][H] | +12.6 ± 0.5 | 42.4 ± 0.5 | loss of hydrogen |
| [O+]#CC1[BH2-]CCC1 | +13.1 ± 0.5 | 54.9 ± 0.5 |  |
| B[C@@]1(C=O)C[C@@H]1C | +16.4 ± 0.5 | 67.6 ± 0.5 |  |
| BC#CO.C=CC | +59.4 ± 0.5 | 71.6 ± 0.5 | loss of propene |
| CCCC1=C(O)B1 | +14.1 ± 0.5 | 72.8 ± 0.7 |  |
| BC(=C)C=O.C=C | +42.0 ± 0.5 | 73.6 ± 0.5 | loss of ethylene |
| BC1CCCC1=O | -2.0 ± 0.5 | 77.3 ± 0.5 |  |
| B[C@@H]1C[C@@H](C)C1=O | +14.5 ± 0.5 | 88.8 ± 0.5 |  |